Calculated reactions, lowest barriers found (gas phase, electronic energies; reactants and products apart; closed-shell steps only; from a machine-learned potential)

CCC(=O)SN.NN1CC1=O
- C/C=C(\OC1(O)CN1N)SN: Ea = 33 ± 1 kcal/mol   energy change 7 ± 1 kcal/mol  (addition)
- CCC(=O)NN1CC1=O.NS: Ea = 43 ± 1 kcal/mol   energy change 2 ± 1 kcal/mol

NC1C=NC(=O)SNC1=O
- N/C(=C/N=C=O)C(=O)NS: Ea = 42 ± 1 kcal/mol   energy change 0 ± 1 kcal/mol
- NC1C=NC(=O)SN=C1O: Ea = 45 ± 1 kcal/mol   energy change 10 ± 1 kcal/mol  ([1,3] hydrogen shift)
- N/C=C/NC(=O)SN=C=O: Ea = 60 ± 1 kcal/mol   energy change 2 ± 1 kcal/mol
- NC(CN=C=O)C(=O)N=S: Ea = 60 ± 1 kcal/mol   energy change 28 ± 2 kcal/mol
- N/C=C\NC(=O)SN=C=O: Ea = 64 ± 1 kcal/mol   energy change -1 ± 1 kcal/mol
- NC1=CN=C(O)SNC1=O: Ea = 70 ± 1 kcal/mol   energy change 1 ± 1 kcal/mol  ([1,5] hydrogen shift)

CSC#CCF
- CC(=C=S)CF: Ea = 64 ± 2 kcal/mol   energy change -16 ± 1 kcal/mol  ([1,3] shift of a group)
- C=C=C(F)SC: Ea = 65 ± 1 kcal/mol   energy change 2 ± 1 kcal/mol  ([1,3] shift of a group)
- C=C(F)[C]SC: Ea = 65 ± 1 kcal/mol   energy change 22 ± 1 kcal/mol  ([1,2] shift of a group)
- CSC=C=CF: Ea = 82 ± 1 kcal/mol   energy change 0 ± 1 kcal/mol  ([1,3] hydrogen shift)

C=C(O)PCO.O=N[C@@H]1C[C@H]1O
- O=C(CN(O)[C@@H]1C[C@H]1O)PCO: Ea = 14 ± 1 kcal/mol   energy change -26 ± 1 kcal/mol  (addition)
- C=O.CC(O)=P.O=CC/C=N/O: Ea = 24 ± 1 kcal/mol   energy change -17 ± 1 kcal/mol  (loss of formaldehyde)

CN/N=C(\S)ON(C)C
- C=NC.CNNC(=O)S: Ea = 32 ± 1 kcal/mol   energy change -33 ± 1 kcal/mol

B[C@@H](C)[C@@H](N)OCC
- B/C(C)=C\N.CCO: Ea = 43 ± 1 kcal/mol   energy change 5 ± 1 kcal/mol  (loss of ethanol)
- B[C@@H](C)[C@@H](N)O.C=C: Ea = 70 ± 1 kcal/mol   energy change 17 ± 1 kcal/mol  (loss of ethylene)